Computed reactions, easiest found (gas phase, electronic energies; products apart; machine-learned potential)

reactant: CNC1(C)CC=C1C
product: C=C/C(C)=C(\C)NC
barrier: 28.9 ± 0.6 kcal/mol
reaction energy: -9.3 ± 0.6 kcal/mol

reactant: CNC1(C)CC=C1C
product: C=N.CC1=C(C)CC1
barrier: 55.8 ± 0.6 kcal/mol
reaction energy: 16.3 ± 0.6 kcal/mol

reactant: CNC1(C)CC=C1C
product: C/C=C/C/C(C)=N/C
barrier: 59.9 ± 0.6 kcal/mol
reaction energy: -11.7 ± 0.6 kcal/mol

reactant: CNC1(C)CC=C1C
product: C/C=C(C)\C(C)=N/C
barrier: 82.8 ± 0.6 kcal/mol
reaction energy: -14.0 ± 0.6 kcal/mol


reactant: C#CSC(C)(C)Cl
product: C=C(C)Cl.C=C=S
barrier: 44.7 ± 0.5 kcal/mol
reaction energy: 8.8 ± 0.5 kcal/mol

reactant: C#CSC(C)(C)Cl
product: CC(C)=[S+]/[C-]=C\Cl
barrier: 49.3 ± 0.5 kcal/mol
reaction energy: 29.9 ± 0.5 kcal/mol

reactant: C#CSC(C)(C)Cl
product: C#CS.C=C(C)Cl
barrier: 59.9 ± 2.1 kcal/mol
reaction energy: 24.6 ± 0.5 kcal/mol

reactant: C#CSC(C)(C)Cl
product: C#CC(C)(C)SCl
barrier: 59.9 ± 0.5 kcal/mol
reaction energy: 1.9 ± 0.5 kcal/mol